Ring opening, calculated (gas phase, electronic energies)

(barrier, reaction energy; kcal/mol)
C[C@H]1N=NC(=O)[C@@H]2OC=C21>>CC1N=NC(=O)C=C1C=O  24.1 ± 0.7  -38.7 ± 0.7
CO[C@H]1C(N)=N[C@H]1C>>C/C=N\C(N)=C\OC  34.5 ± 0.6  4.9 ± 0.6
CCC(=S)C1=CNN=C=C1>>CCC(=S)/C(C=N)=C/C#N  7.5 ± 0.7  -49.4 ± 0.7
CC1=COC[C@]2(N)ON2[C@@H]1Cl>>C/C1=C/OCC(=[NH2+])O[N-]C1Cl  30.2 ± 0.8  26.3 ± 0.8
BrC1=C2CCN2S1>>S=C(Br)C1=NCC1  12.5 ± 2.1  -35.5 ± 0.5
CC(=S)/C(F)=C1\NC1=O>>C/C([S-])=C(/F)C(=N)C#[O+]  16.1 ± 0.6  9.3 ± 2.1